Computed reactions, easiest found (gas phase, electronic energies; relative to separate molecules; ±0.4 kcal/mol)

reactant: CO.O=C(O)c1ccco1
product: COC(O)(O)c1ccco1
reaction energy: 2.6 kcal/mol
barrier: 42.4 kcal/mol

reactant: CO.O=C(O)c1ccco1
product: COC1C=C(C(=O)O)OC1
reaction energy: 3.3 kcal/mol
barrier: 62.0 kcal/mol

reactant: CO.O=C(O)c1ccco1
product: OCC1C=COC1=C(O)O
reaction energy: 16.2 kcal/mol
barrier: 73.7 kcal/mol